Computed reactions, easiest found (gas phase, electronic energies; products apart)

From C[C@]1(F)C[C@@]1(C)O
- C=C(C)C(C)=O.F: ΔE -48 ± 2 kJ/mol   activation energy 153 ± 2 kJ/mol
- CC1=CC1(C)O.F: ΔE 128 ± 2 kJ/mol   activation energy 291 ± 2 kJ/mol
- C=C(O)C(C)(C)F: ΔE -61 ± 2 kJ/mol   activation energy 311 ± 2 kJ/mol
- C=C1CC1(C)F.O: ΔE 107 ± 2 kJ/mol   activation energy 326 ± 2 kJ/mol
- C.CC1(F)CC1=O: ΔE 117 ± 2 kJ/mol   activation energy 422 ± 2 kJ/mol


From FCN1CCCC[SiH]1N=S
- FCN1CCCC[Si]12NS2: ΔE -130 ± 9 kJ/mol   activation energy 170 ± 9 kJ/mol
- FCN1CCCC/[Si]1=[NH+]/[S-]: ΔE 16 ± 9 kJ/mol   activation energy 185 ± 9 kJ/mol
- FCN1CCCC/[Si]1=N\S: ΔE -17 ± 9 kJ/mol   activation energy 189 ± 9 kJ/mol
- C=CCC[SiH](N=S)NCF: ΔE 58 ± 9 kJ/mol   activation energy 372 ± 9 kJ/mol


From C=C(CNC(C)C)C(C)F
- C=C(C)C(C)F.CC(C)=N: ΔE 30 ± 3 kJ/mol   activation energy 192 ± 3 kJ/mol
- C.C=C(C/N=C/C)C(C)F: ΔE 54 ± 3 kJ/mol   activation energy 361 ± 9 kJ/mol
- C[C@@H](F)[C@H]1CNC(C)(C)C1: ΔE -77 ± 3 kJ/mol   activation energy 410 ± 3 kJ/mol
- C=CC(C)F.C=NC(C)C: ΔE 86 ± 3 kJ/mol   activation energy 454 ± 3 kJ/mol


From S=C(CCl)C1CC1
- S/C(=C/Cl)C1CC1: ΔE 24 ± 2 kJ/mol   activation energy 227 ± 2 kJ/mol
- SC(CCl)=C1CC1: ΔE 58 ± 2 kJ/mol   activation energy 278 ± 2 kJ/mol
- SC1(CCl)[C@@H]2C[C@H]21: ΔE 94 ± 2 kJ/mol   activation energy 283 ± 2 kJ/mol
- C=C(C)C(=S)CCl: ΔE -28 ± 2 kJ/mol   activation energy 320 ± 9 kJ/mol